Calculated relative energies of isomers, kcal/mol (electronic energies, gas phase; best shapes found)

isomer,energy
CCC1=CCOCSC1=O,0.0
CCC(=C=O)C1COCS1,11.7 ± 0.7
CC/C(C=O)=C/COC=S,12.2 ± 0.7
CC/C(C=O)=C\COC=S,13.0 ± 0.7
C=C(SCO)C(=C=O)CC,16.1 ± 0.7
CCC(=C=O)/C=C/OCS,26.4 ± 0.7

isomer,energy
C=CC(F)(CC)C(C)=N,0.0
CC[C@]1(F)C(C)=N[C@H]1C,4.0 ± 0.6
C=CC(F)(CC)C(=C)N,4.9 ± 0.6
C=C[C@]1(CC)N[C@]1(C)F,15.7 ± 0.6

isomer,energy
C/C=N\C(=O)Br,0.0
BrC1=NCCO1,8.1 ± 0.4
O=C(Br)N1CC1,15.8 ± 0.4

isomer,energy
CC#CC(C)(C)C(=O)S,0.0
CC#CC(C)(C)C(O)=S,4.2 ± 0.6
CC1=C=C(C)C(C)(S)O1,37.9 ± 0.6

isomer,energy
CPCP(CN)C(C)C,0.0
CC(C)P(CN)CCP,6.5 ± 0.6
CC(C)[PH]1(CN)CC1P,57.8 ± 0.6

isomer,energy
C=CC(=O)OCC,0.0
C=C=C(O)OCC,43.8 ± 0.3
C=C[C-](O)/[O+]=C/C,66.6 ± 2.0